Calculated reactions, lowest barriers found (electronic energies, gas phase; reactants and products apart; closed-shell steps only)

reaction, reaction energy, barrier (kcal/mol)
C/C(O)=C(\C)C(C)(C)CN>>C.CC(=O)/C(C)=C(/C)CN,+2.5 ± 0.7,61.0 ± 0.7
C/C(O)=C(\C)C(C)(C)CN>>C[C@@H]1C(C)(C)CN[C@]1(C)O,-21.2 ± 0.7,69.4 ± 0.7
C/C(O)=C(\C)C(C)(C)CN>>C.CC(=C=O)C(C)(C)CN,+9.0 ± 0.7,88.7 ± 0.7
O=C=C(F)CP>>O=CC1(F)CP1,-15.5 ± 0.4,29.4 ± 0.5
O=C=C(F)CP>>C=C(F)C(=O)P,-15.4 ± 0.4,49.0 ± 0.5
O=C=C(F)CP>>O=C/C(F)=C/P,-14.8 ± 0.4,60.4 ± 0.5
C=CC(=C)S.CP1CC=CC1>>CP1C[C@H]2CC(S)=CC[C@H]2C1,-42.1 ± 0.8,24.9 ± 0.8
C=CC(=C)S.CP1CC=CC1>>C=CC(=S)CC1CCP(C)C1,-24.9 ± 0.8,25.5 ± 0.8
C=CC(=C)S.CP1CC=CC1>>C=C(S)[C@@H](C)[C@H]1C=CP(C)C1,-21.0 ± 0.8,35.7 ± 0.8
C=CC(=C)S.CP1CC=CC1>>C=C(S)[C@@H](C)[C@H]1C=CCP1C,-22.8 ± 0.8,85.3 ± 0.9